Isomers by computed energy, eV (gas phase, electronic energies; best shapes found; from a machine-learned potential, ±0.02 eV)

CCCC(=S)C#CS  0.00
CC/C=C(\S)C#CS  0.14
CC/C=C(/S)C#CS  0.16
CCCC1=C(C=S)S1  0.42

---

C=NCC(N)CNC  0.00
CN1CC(N)CN1C  0.46
CN(C)N(C)CC=N  1.09
CN1[CH-]C([NH3+])CN1C  4.02

---

C[C@@H]1CC(=O)O[C@H](Cl)[C@@H]1F  0.00
CC(C)=CC(Cl)OC(=O)F  0.22
C=C(C)CC(Cl)OC(=O)F  0.25
CC(/C=C/Cl)COC(=O)F  0.31
CCC/C=C(\Cl)OC(=O)F  0.48
C[C@@H]1C[C@H]1[C@@H](Cl)OC(=O)F  0.55
C[C@]12C[C@H]1[C@@H](Cl)O[C@@]2(O)F  0.60

---

CC1=NC[C@@H](O)[C@]1(C)N  0.00
CC(=N)C1(C)NCCO1  0.29
C/C(N)=C(\C)NCC=O  0.59
CC(=N)C(C)N/C=C\O  0.61
C=COC(C)(N)C(C)=N  0.73
C/C(N)=C(\C)N/C=C/O  1.01

---

CC(CF)CCOC(N)=O  0.00
C[C@H](CCOC=O)[C@H](N)F  0.38
C[C@@H]1CCO[C@@H](N)O[C@@H]1F  0.83
C[C@H](CCOC=N)[C@H](O)F  0.96
C=C[C@@H](C)[C@@H](F)O[C@H](N)O  1.15
C/C(=C/F)CCOC(N)O  1.49

---

NC(=O)/C=C/CCl  0.00
N=C(O)/C=C/CCl  0.48
N/C(O)=C/C=C\Cl  0.80
N/C(O)=C/C=C/Cl  0.87
NC(C=C=O)CCl  0.92
NC1=CC(CCl)O1  1.58
NC(O)=C=CCCl  1.76

---

CC(C)(Br)C=C=O  0.00
CC(C)(Br)C#CO  1.39
CC(C#CO)CBr  1.44

---

CC(=O)[O+](C)C(C)(C)C  0.00
C[O+](CC=O)C(C)(C)C  0.75
C[O+](C1CO1)C(C)(C)C  1.47
CC(C)C[O+](C)C1CO1  1.71

---

Cn1ccc(Cl)c1Cl  0.00
CC1(Cl)N=CC=C1Cl  0.25
CC1(Cl)C=CN=C1Cl  0.33
CC1=NC=CC1(Cl)Cl  0.42
C=C1NC=CC1(Cl)Cl  0.61
Cc1c(Cl)ccn1Cl  0.91
Cl[C@@H]1C=CN2C[C@@]12Cl  1.32

---

C=CC(N)=C=C=N  0.00
N=C=C1CC=C1N  0.09
N=C=CCC=C=N  0.11
N=C=CCC#CN  0.62
N=CC1=C(N)C=C1  0.73
N=C=C1CC=[C-][NH2+]1  2.01